Calculated relative energies of isomers, kcal/mol (gas phase, electronic energies; best shapes found)

| isomer | energy |
|---|---|
| NN1C[C@@H](S)[C@@H](O)/C1=C\O | 0.0 |
| NN(CCS)/C(C=O)=C\O | 2.7 ± 0.7 |
| NN1C[C@@H](S)[C@H]2O[C@]21CO | 10.6 ± 0.7 |
| N[N+]1=C(CO)[C@H](O)[C@H]([S-])C1 | 13.3 ± 0.7 |

---

| isomer | energy |
|---|---|
| C=C(C)O[Si](Br)(NC)NC | 0.0 |
| C=C(C)[Si](Br)(NC)ONC | 54.9 ± 0.7 |
| CNO[Si]1(Br)N(C)C1(C)C | 85.5 ± 0.7 |

---

| isomer | energy |
|---|---|
| NC(C=O)C/C=C/c1ccccc1 | 0.0 |
| C=CC(OCC=N)c1ccccc1 | 19.9 ± 0.9 |
| C=CC(O/C=C/N)c1ccccc1 | 22.3 ± 0.9 |

---

| isomer | energy |
|---|---|
| CC1=NCN(S)CO1 | 0.0 |
| C=NC(C)OCN=S | 42.6 ± 2.1 |
| CC1OCN=S2CN12 | 49.5 ± 2.1 |

---

| isomer | energy |
|---|---|
| CC=C=CC1=CCCON1 | 0.0 |
| C/C=C1/C=C2NOCCC21 | 2.6 ± 0.7 |
| CCC1=C[C@@]23NO[C@@H]2C[C@@H]13 | 28.5 ± 0.7 |
| CCC1=CC2=C1CCON2 | 35.7 ± 0.8 |

---

| isomer | energy |
|---|---|
| O=C/C=C/CC(O)C=O | 0.0 |
| C=CC(C=O)OCC=O | 20.2 ± 0.4 |
| C=CC(C=O)O/C=C/O | 27.5 ± 0.4 |
| C=C/C(=C\O)O/C=C/O | 31.7 ± 0.4 |

---

| isomer | energy |
|---|---|
| CC(=O)CCC(=O)O/C=C\F | 0.0 |
| CC(=O)O/C=C/CC(F)C=O | 4.1 ± 0.8 |
| C=C[C@H]1O[C@@H](F)[C@H](C(C)=O)O1 | 11.6 ± 0.8 |
| C=CC(O/C=C\F)OC(C)=O | 21.5 ± 0.8 |
| CC(=O)OC/C=C/O/C=C\F | 24.2 ± 0.8 |

---

| isomer | energy |
|---|---|
| CP(C)C(C=O)C/C=C/CC(=O)O | 0.0 |
| C/C=C(\CC(=O)O)O/C=C\P(C)C | 13.1 ± 0.9 |
| C=CC(CC(=O)O)O/C=C\P(C)C | 15.9 ± 0.9 |

---

| isomer | energy |
|---|---|
| S=C1CC=CCC1 | 0.0 |
| SC1=CC=CCC1 | 0.3 ± 0.5 |
| SC1=CCC=CC1 | 1.0 ± 0.5 |
| SC1C=CC=CC1 | 1.8 ± 0.5 |
| CC1C=CCC1=S | 2.2 ± 0.5 |
| S[C@@]12CC=C[C@@H]1C2 | 13.7 ± 0.5 |
| C=C/C=C\C(=C)S | 21.2 ± 0.5 |
| C/C=C\C1CC1=S | 39.3 ± 0.5 |

---

| isomer | energy |
|---|---|
| FC1=NC=CC1 | 0.0 |
| C=C=NC(=C)F | 30.9 ± 2.0 |
| FC1=N[C]CC1 | 62.1 ± 2.0 |